Computed reactions and their energies (gas phase, electronic energies; reactants and products apart; closed-shell steps only; from a machine-learned potential)

# COc1ccc(/C=C/OCCCO)cc1

| product | reaction energy (kcal/mol) |
|---|---|
| C=Cc1ccc(OC)cc1.O=CCCO | 5.7 ± 0.6 |

# CC#CC1(N)CN1

| product | reaction energy (kcal/mol) |
|---|---|
| C=[NH+][C-](N)C#CC | 14.0 ± 0.5 |
| CC#CC(=N)CN | -17.9 ± 0.5 |
| CC#CC1=NC1.N | 21.6 ± 0.5 |
| C=C=C=C(N)CN | -6.5 ± 0.5 |
| CC#C/C(N)=N\C | -21.6 ± 0.5 |
| C#CC.N=C1CN1 | 29.3 ± 0.5 |

# CC(=S)OC1(C)C=CC1

| product | reaction energy (kcal/mol) |
|---|---|
| CC(=O)SC1C=C(C)C1 | -14.4 ± 0.6 |
| C=C/C=C(\C)OC(C)=S | -9.8 ± 0.6 |
| C[C@H]1O[C@]2(C)C=C[C@@H]2S1 | -8.4 ± 0.7 |
| C=C1C=CC1.CC(=O)S | 14.3 ± 0.6 |
| C=C1O[C@]2(C)CC[C@@H]2S1 | -13.7 ± 0.6 |

# C=COCC(C)C

| product | reaction energy (kcal/mol) |
|---|---|
| C=C(C)C.CC=O | 5.2 ± 0.3 |
| C=C(C)C.C=CO | 14.4 ± 0.3 |
| C[C@H]1CO[C@H](C)C1 | -15.3 ± 0.3 |
| C=COC(C)CC | -1.0 ± 0.3 |

# C#N.CC(C)CC(=O)OP(=O)(O)O

| product | reaction energy (kcal/mol) |
|---|---|
| CC(C)CC(=O)OP(=O)(O)OC=N | -3.2 ± 0.9 |
| CC(C)/C=C(\OC=N)OP(=O)(O)O | 12.8 ± 0.9 |

# CCC[C@]1(F)OC[C@H]1N

| product | reaction energy (kcal/mol) |
|---|---|
| CC/C=C1\OCC1N.F | 22.3 ± 0.6 |
| CCCC(=O)C1CN1.F | 9.9 ± 0.6 |
| C=CN.CCCC(=O)F | -5.3 ± 0.6 |
| C=O.CCC/C(F)=C/N | 20.0 ± 0.6 |
| CCCC1(F)[OH+]C[C-]1N | 89.5 ± 0.7 |

# FC(Cl)=C=C1OCCO1

| product | reaction energy (kcal/mol) |
|---|---|
| FC#CC1(Cl)OCCO1 | 15.3 ± 0.6 |
| C=COC(=O)/C=C(\F)Cl | -32.3 ± 0.6 |
| FC1(Cl)C#COCCO1 | 29.1 ± 0.6 |

# CC(/C=C/C(=N)O)CO

| product | reaction energy (kcal/mol) |
|---|---|
| CC(/C=C/C(N)=O)CO | -10.7 ± 0.6 |
| C/C=C/CC(=N)O.C=O | 21.1 ± 0.6 |
| CC(/C=C/C#N)CO.O | 11.5 ± 0.6 |
| N/C(O)=C\[C@H]1C[C@@H]1CO | 21.0 ± 0.6 |
| C[C@H]1CO[C@@H](C(=N)O)C1 | -8.4 ± 0.6 |
| C=CC(C)CO.N=C=O | 7.9 ± 0.6 |
| C=O.CC/C=C/C(=N)O | 20.2 ± 0.6 |

# C=C1NCN=C1F

| product | reaction energy (kcal/mol) |
|---|---|
| C=NC1(F)CC1=N | 44.3 ± 0.5 |
| Cc1[nH]cnc1F | -18.4 ± 0.5 |
| C=NC(=C)C(=N)F | 12.2 ± 0.5 |
| C#[N+][C-](F)C(=C)N | 50.7 ± 0.5 |
| CC1=NCN=C1F | -10.2 ± 0.5 |
| [CH-]=C1[NH2+]CN=C1F | 66.0 ± 0.5 |
| C=C=NC/N=C/F | 27.6 ± 0.5 |

# FC1=C2CCC(C2)N1

| product | reaction energy (kcal/mol) |
|---|---|
| C=CCC(=C)C(=N)F | -38.9 ± 0.6 |
| N=C(F)[C@]12CC[C@H]1C2 | -29.0 ± 0.6 |

# CC(=O)C/C=C\OCCC#N

| product | reaction energy (kcal/mol) |
|---|---|
| C=CC#N.CC(=O)CCC=O | 5.8 ± 0.8 |
| C/C(O)=C/C=C\OCCC#N | 6.5 ± 0.8 |
| C=C=O.C=CCOCCC#N | 32.7 ± 0.8 |

# C=CC(=O)/C(=C\C)CO

| product | reaction energy (kcal/mol) |
|---|---|
| C=C/C(O)=C(/C=C)CO | 6.8 ± 0.4 |
| C=C[C@]1(CO)C(=O)[C@@H]1C | 23.0 ± 0.4 |
| C/C=C1/COC(C)C1=O | -13.3 ± 0.4 |
| C#C.CCC(=C=O)CO | 44.0 ± 0.4 |